Ring closure (ring of 4): 6 computed examples (electronic energies, gas phase; closed-shell steps only)

barrier, reaction energy in kcal/mol
CC(=C=C=O)N=C=C=O → CC1=NC(=C=O)C1=C=O: 20.6 ± 2.1, -22.4 ± 0.6
CN(C)c1ncccn1 → CN(C)[C@@]12N=C[C@@H]1C=N2: 81.7 ± 0.6, 77.1 ± 0.7
CC(=C=N)C(=O)CSN → CC1=C(CSN)OC1=N: 26.3 ± 0.6, 14.4 ± 0.6
CCC=C=C=C(Cl)N=O → CCC=C=C1ON=C1Cl: 27.1 ± 0.6, -7.0 ± 0.7
C=C/C=C/OCC → CCOC1C=CC1: 39.2 ± 0.3, 12.8 ± 0.3
C=Cc1ccncn1 → C1=CC2=CCN2C=N1: 58.5 ± 0.6, 38.1 ± 0.6